Easiest reactions found, calculated (gas phase, electronic energies; relative to separate molecules; ±0.8 kcal/mol)

From B/N=C(/C)N.C#CC1CC=N1

| product | reaction energy (kcal/mol) | barrier (kcal/mol) | kind |
|---|---|---|---|
| B/N=C(\C)N[C@@H]1C[C@H](C#C)N1 | -20 | 51 | addition |